Calculated reactions (gas phase, no zero-point energy; relative to separate molecules; closed-shell steps only)

reaction, barrier (kcal/mol)
FC(S)C(=S)Cl -> F[C@H]1S[C@]1(S)Cl | 34.8 ± 0.4
FC(S)C(=S)Cl -> Cl.FC1SC1=S | 46.4 ± 0.4
FC(S)C(=S)Cl -> F[C@H]1S[C@@]1(S)Cl | 49.4 ± 0.4
FC(S)C(=S)Cl -> F.S=CC(=S)Cl | 49.6 ± 0.4
FC(S)C(=S)Cl -> F[C@]1(Cl)S[C@H]1S | 49.7 ± 0.4
FC(S)C(=S)Cl -> F/C=C(/Cl)SS | 57.4 ± 2.0
FC(S)C(=S)Cl -> F/C(S)=C(/S)Cl | 60.8 ± 0.4
CC/C(N=S)=C(\O)OC(C)=N -> CC/C(N=S)=C(\[O-])OC(C)=[NH2+] | 4.2 ± 2.1
CC/C(N=S)=C(\O)OC(C)=N -> CC/C(=N/SC(C)=N)C(=O)O | 19.9 ± 2.2
CC/C(N=S)=C(\O)OC(C)=N -> C.C=C(N=S)C(=O)OC(C)=N | 72.4 ± 2.1
C=C(C)CCSC -> C=CC(=C)C.CS | 68.4 ± 0.6
C=C(C)CCSC -> CC1(C)CCSC1 | 84.5 ± 2.1
C=C(C)CCSC -> CC1CCSCC1 | 96.0 ± 0.5
C=C=CC1=C(CO)CN1 -> C=C=CC(=N)C(=C)CO | 29.9 ± 0.6
C=C=CC1=C(CO)CN1 -> C=C/C=C1/NC/C1=C/O | 35.2 ± 0.6
C=C=CC1=C(CO)CN1 -> C=C/C=C1\NC=C1CO | 71.7 ± 0.6
C#CC=C=NC.CC(C)(N)CCl -> C=C=C/C(CC(C)(N)CCl)=N\C | 61.1 ± 2.2
NC1(Cl)C(=O)C(=S)N=C1CBr -> Cl.N=c1c(CBr)nc(=S)c1=O | 29.4 ± 0.8
NC1(Cl)C(=O)C(=S)N=C1CBr -> O=C1C(=S)N[C@]2(CBr)N[C@]12Cl | 69.0 ± 0.8
NC1(Cl)C(=O)C(=S)N=C1CBr -> NSC1=NC(CBr)=C(Cl)C1=O | 79.7 ± 0.8
NC1(Cl)C(=O)C(=S)N=C1CBr -> NC1(Cl)C(=[OH+])C([S-])=N/C1=C/Br | 87.5 ± 0.9